Loss of acetylene, calculated reaction energy and barrier (gas phase, electronic energies; products apart; closed-shell steps only)

(reaction energy, barrier; kJ/mol)
- C=CCC(CC)CN → C#C.CCC(C)CN: 156 ± 2, 500 ± 9
- C=CCC#CC(C)Cl → C#C.C=C=CC(C)Cl: 158 ± 2, 300 ± 2
- C=CC(C#CC)O/C=C/CN → C#C.CC=C=CO/C=C/CN: 175 ± 3, 315 ± 3
- C#C[C@](C)(N)[C@@H](C)CN → C#C.CC(=N)C(C)CN: 69 ± 3, 277 ± 3
- C=CC(O/C=C\C(=O)O)S(C)=O → C#C.C[S+](O)[CH-]O/C=C\C(=O)O: 292 ± 4, 429 ± 4
- C=CC(O)C(=C)N(C)C → C#C.C/C(=C\O)N(C)C: 165 ± 3, 313 ± 3